Isomers, calculated energies in kJ/mol (electronic energies, gas phase; best shapes found)

| isomer | energy |
|---|---|
| NC1(N)S[C@@]2(C=O)S[C@@H]12 | 0 |
| NC1(N)S[C@@H]2O[C@H]1C2=S | 58 ± 3 |
| NC(=[NH2+])SC1OC=C1[S-] | 125 ± 3 |

---

| isomer | energy |
|---|---|
| C[SiH2]C(=O)CCS | 0 |
| C[SiH2]C1(O)CCS1 | 15 ± 2 |
| C/[SiH]=C(\O)CCS | 119 ± 2 |

---

| isomer | energy |
|---|---|
| CN1SC1(O)CCl | 0 |
| CN(O)C(=S)CCl | 33 ± 2 |
| CS/C(CCl)=N/O | 41 ± 2 |
| CC(S)(CCl)N=O | 96 ± 2 |
| CN(O)/C(S)=C\Cl | 117 ± 2 |

---

| isomer | energy |
|---|---|
| C=C(CO)NC(=O)CC | 0 |
| CCC1N/C(=C\O)CO1 | 81 ± 3 |
| CCC1N/C(=C/O)CO1 | 95 ± 3 |

---

| isomer | energy |
|---|---|
| CC#CS/C(C)=N\CO | 0 |
| C=C(NCO)SC#CC | 29 ± 3 |
| CC1[C]S/C(=N\CO)C1 | 61 ± 3 |
| CC1=NCOC(C)[C]S1 | 100 ± 3 |

---

| isomer | energy |
|---|---|
| C=[O+]CC(=C)CC#N | 0 |
| C=C1[CH+]N(CO)[C]C1 | 108 ± 9 |
| OC[N+]#CCC1=CC1 | 111 ± 2 |

---

| isomer | energy |
|---|---|
| C=C(C)N(N)C(C)=O | 0 |
| C=C1COC(C)N1N | 63 ± 2 |
| C=COC/C(C)=N/N | 94 ± 2 |
| C=CN(N)C(=C)CO | 121 ± 2 |

---

| isomer | energy |
|---|---|
| NCCC=S | 0 |
| C=CCSN | 18 ± 1 |
| NSC1CC1 | 45 ± 1 |

---

| isomer | energy |
|---|---|
| C=C/C(=C\C=O)CCN | 0 |
| C=C=C(CCN)C(C)=O | 20 ± 3 |
| C=C=C(CC=O)CCN | 65 ± 3 |
| C#C/C(=C\CO)CCN | 106 ± 3 |
| C#C/C(=C/CO)CCN | 110 ± 3 |
| C=C=C(CCN)C1CO1 | 159 ± 3 |

---

| isomer | energy |
|---|---|
| O=C1BNCC1 | 0 |
| C=NBC(C)=O | 98 ± 2 |
| C=NBC(=C)O | 116 ± 2 |
| C#[N+][BH2-]C(C)=O | 167 ± 2 |
| C=[NH+][BH-]1OC1=C | 182 ± 2 |